[1,2] shift of a group: 10 computed examples (gas phase, no zero-point energy; closed-shell steps only)

(barrier, reaction energy; kcal/mol)
- N#CCC1([O-])C=CC(=O)C=C1N → N#CCC1(N)C=C([O-])C=CC1=O: 16.1 ± 0.8, 2.5 ± 0.8
- N#CCC1([O-])C=CC(=O)C=C1N → N#CCC1C=C([O-])C=C(N)C1=O: 17.4 ± 0.8, 0.2 ± 0.8
- CC1C[N+]2=CSC([O-])=C12 → C[C@@H]1C[C@]12N=CSC2=O: 29.8 ± 0.6, -24.8 ± 0.7
- O=NC1CCS1 → [O-][N+]1=CCCS1: 31.7 ± 2.0, -10.9 ± 0.4
- O=C1S[C@@H](Br)[C@@H]2C[C@H]12 → O=C1C2CC2[CH-][S+]1Br: 42.4 ± 0.6, 29.9 ± 0.6
- CSCCP(C)N(C)O → CN=P(C)(O)CCSC: 45.1 ± 0.6, -52.9 ± 0.7
- CONP1CN[Si]1(C)SF → COP1(=N)CN[Si]1(C)SF: 47.9 ± 2.1, -45.3 ± 0.7
- CCC(C=O)(OC)PC → CCC(C=O)=[PH](C)OC: 59.0 ± 0.6, -10.8 ± 0.6
- COC1=C(N)C1=S → COC1=C(N)[C]S1: 69.5 ± 0.6, 36.6 ± 0.5
- CC1C[N+]2=CSC([O-])=C12 → C[C@@H]1C[C@@H]2N=C1C(=O)S2: 74.6 ± 0.7, 41.4 ± 2.1